Loss of isocyanic acid, calculated barrier and reaction energy (gas phase, electronic energies; products apart; closed-shell steps only; from a machine-learned potential, ±0.8 kcal/mol)

(barrier, reaction energy; kcal/mol)
- NC(=O)[C@@H]1C(=O)NC(=O)[C@H]1CF → N=C=O.O=C1NC(O)=CC1CF: 51.6, 44.4
- CC(C(=S)OC#N)N(C)S → CC(=C=S)N(C)S.N=C=O: 33.4, -2.8
- O=C1NC(=O)[C@@H](c2ccc(Cl)cc2)[C@@H]1[N+](=O)[O-] → N=C=O.O=C1O[N+]([O-])=CC1c1ccc(Cl)cc1: 66.0, 29.6
- NC(=O)[C@@H]1C(=O)NC(=O)[C@@H]1Br → N=C=O.O=C1CC(Br)C(=O)N1: 79.5, 15.7
- NC(=O)[C@@H]1C(=O)NC(=O)[C@H]1N → N=C=O.NC1CC(=O)NC1=O: 89.9, 19.9
- O=C1NC(=O)[C@@H](c2ccc(Cl)cc2)[C@@H]1[N+](=O)[O-] → N=C=O.O=C=C(/C=[N+](/[O-])O)c1ccc(Cl)cc1: 73.4, 52.2
- COC[C@@H]1C(=O)NC(=O)[C@@H]1C(N)=O → COCC1CC(=O)NC1=O.N=C=O: 91.2, 18.3
- O=C[C@@H]1C(=O)NC(=O)[C@@H]1[N+](=O)[O-] → N=C=O.O=CC1C=[N+]([O-])OC1=O: 63.5, 28.9
- O=C1NC(=O)[C@H](O)[C@@H]1[N+](=O)[O-] → N=C=O.O=C1O[N+]([O-])=CC1O: 62.0, 30.0
- CCCS[C@@H](N=C=O)[C@@H](C)O → CCCS/C=C(\C)O.N=C=O: 62.4, 13.6